Easiest reactions found, calculated (gas phase, electronic energies; from a machine-learned potential, ±0.6 kcal/mol)

C[C@@]1(Cl)[C@@H]2C(=S)[C@@]21O

| product | reaction energy (kcal/mol) | barrier (kcal/mol) |
|---|---|---|
| C/C(Cl)=C(\O)C=C=S | -15.4 | 39.2 |
| C[C@@]1(Cl)C2=C(S)[C@@]21O | 30.1 | 65.6 |
| CC1(Cl)CC(=S)C1=O | -23.4 | 77.7 |